Isomers by computed energy, kJ/mol (gas phase, no zero-point energy; best shapes found; machine-learned potential, ±1.9 kJ/mol)

| isomer | energy |
|---|---|
| C=C1C[C@H]2CCCC[C@]2(C)C1 | 0 |
| C#CCC1CCCCC1(C)C | 115 |
| C#C/C=C/CCCCC(C)C | 198 |